Calculated start, saddle point and product (gas phase, no zero-point energy; machine-learned potential, ±0.6 kcal/mol)

C=C[O-].O=[N+]([O-])/C=C\c1ccco1 → C=CO.O=[N+]([O-])/[C-]=C\c1ccco1 (hydrogen transfer between molecules)

Start (Å)
C -0.53 -0.61 0.40
C -0.14 0.37 -0.42
N 0.95 0.17 -1.37
O 2.09 0.38 -0.98
O 0.65 -0.15 -2.51
C -0.02 -1.95 0.52
C -0.34 -2.96 1.39
C 0.49 -4.07 1.05
C 1.25 -3.66 0.01
O 0.96 -2.38 -0.33
H -1.34 -0.36 1.07
H -0.63 1.37 -0.41
H -1.09 -2.90 2.16
H 0.52 -5.04 1.51
H 2.02 -4.13 -0.58
C -0.26 4.44 -0.39
C -1.46 3.86 -0.09
O -1.76 2.61 -0.01
H -0.19 5.52 -0.42
H 0.62 3.85 -0.60
H -2.29 4.57 0.11

Saddle point (Å), 3.8 kcal/mol above the start
C -0.48 -0.54 0.48
C -0.12 0.47 -0.33
N 0.98 0.28 -1.24
O 2.11 0.55 -0.84
O 0.72 -0.04 -2.40
C 0.03 -1.88 0.59
C -0.31 -2.90 1.44
C 0.49 -4.03 1.07
C 1.25 -3.62 0.02
O 0.98 -2.32 -0.28
H -1.31 -0.33 1.15
H -0.89 1.61 -0.31
H -1.03 -2.83 2.23
H 0.50 -5.00 1.52
H 1.98 -4.10 -0.59
C -0.27 4.23 -0.56
C -1.47 3.68 -0.25
O -1.80 2.41 -0.15
H -0.19 5.30 -0.60
H 0.60 3.62 -0.76
H -2.30 4.37 -0.06

Product (Å), 0.5 kcal/mol from the start
C -0.74 -0.64 0.48
C -0.52 0.39 -0.36
N 0.52 0.27 -1.33
O 1.62 0.78 -1.07
O 0.25 -0.22 -2.44
C -0.06 -1.91 0.59
C -0.30 -2.99 1.40
C 0.69 -3.98 1.07
C 1.46 -3.42 0.10
O 1.02 -2.18 -0.20
H -1.54 -0.53 1.20
H -1.42 1.92 -0.27
H -1.09 -3.07 2.13
H 0.81 -4.96 1.50
H 2.31 -3.77 -0.45
C 0.11 3.92 -0.49
C -1.21 3.86 -0.26
O -1.97 2.77 -0.15
H 0.58 4.89 -0.56
H 0.72 3.03 -0.62
H -1.78 4.77 -0.14

Bond lengths, start to saddle to product (Å; atoms in order): C2–H12 1.12, 1.37, 1.78; H12–O18 1.72, 1.23, 1.02


C=C[C@H](C)[C@@H]1C[C@@H]1C → C=CC(C)C(=C)CC

Start (Å)
C -0.99 -1.92 -1.20
C -0.13 -1.52 -0.27
C -0.44 -0.61 0.89
C -1.94 -0.52 1.18
C 0.11 0.80 0.78
C -0.09 1.65 -0.45
C 1.30 1.30 0.01
C 2.21 0.47 -0.86
H -0.67 -2.59 -1.99
H -2.02 -1.61 -1.20
H 0.89 -1.87 -0.32
H 0.04 -1.06 1.77
H -2.38 -1.51 1.32
H -2.46 -0.03 0.36
H -2.12 0.07 2.08
H -0.04 1.34 1.71
H -0.43 1.13 -1.34
H -0.46 2.66 -0.34
H 1.82 2.10 0.52
H 2.83 1.12 -1.47
H 2.87 -0.16 -0.27
H 1.65 -0.17 -1.54

Saddle point (Å), 63.5 kcal/mol above the start
C -1.28 -2.62 -0.74
C -0.33 -1.79 -0.31
C -0.52 -0.64 0.63
C -1.98 -0.35 0.97
C 0.22 0.57 0.06
C -0.35 1.25 -1.05
C 1.66 0.61 0.37
C 2.54 1.54 -0.37
H -1.04 -3.42 -1.43
H -2.32 -2.52 -0.44
H 0.69 -1.94 -0.65
H -0.01 -0.89 1.57
H -2.43 -1.20 1.47
H -2.56 -0.14 0.07
H -2.06 0.52 1.63
H 0.29 1.39 0.88
H -1.38 1.08 -1.32
H 0.18 2.04 -1.56
H 1.97 0.17 1.31
H 2.18 2.58 -0.32
H 3.56 1.53 -0.00
H 2.54 1.29 -1.44

Product (Å), -9.2 kcal/mol from the start
C -1.33 -2.73 -0.57
C -0.36 -1.92 -0.15
C -0.56 -0.63 0.60
C -2.02 -0.29 0.87
C 0.19 0.49 -0.12
C -0.33 1.11 -1.19
C 1.55 0.80 0.44
C 2.35 1.85 -0.31
H -1.09 -3.63 -1.12
H -2.37 -2.53 -0.39
H 0.67 -2.18 -0.36
H -0.06 -0.75 1.57
H -2.49 -1.07 1.47
H -2.58 -0.19 -0.05
H -2.09 0.65 1.42
H 1.41 1.11 1.48
H -1.31 0.84 -1.57
H 0.21 1.88 -1.71
H 2.11 -0.13 0.49
H 1.82 2.81 -0.32
H 3.31 2.01 0.17
H 2.53 1.55 -1.34

Bond lengths, start to saddle to product (Å; atoms in order): C5–H16 1.08, 1.16, 2.11; C6–C7 1.51, 2.55, 2.50; C7–H16 2.17, 1.66, 1.09